Computed reactions, easiest found (gas phase, no zero-point energy; closed-shell steps only)

{
  "reactant": "C=C1NC(C)C=C1O",
  "reactions_kj_mol": [
    {
      "product": "CC1=NC(C)C=C1O",
      "barrier": 272,
      "reaction_energy": -34,
      "error": 2,
      "type": "[1,3] hydrogen shift"
    },
    {
      "product": "C=C1NC(C)CC1=O",
      "barrier": 279,
      "reaction_energy": -38,
      "error": 2,
      "type": "[1,3] hydrogen shift"
    },
    {
      "product": "Cc1cc(O)c(C)[nH]1",
      "barrier": 298,
      "reaction_energy": -65,
      "error": 2,
      "type": "[1,5] hydrogen shift"
    },
    {
      "product": "C=C/C=C(/O)C(=C)N",
      "barrier": 315,
      "reaction_energy": 52,
      "error": 2
    }
  ]
}

{
  "reactant": "C/C=C\\N1[C@@H](N=O)[Si@H]1OC",
  "reactions_kj_mol": [
    {
      "product": "C/C=C\\[N-][SiH](C=[N+]=O)OC",
      "barrier": 73,
      "reaction_energy": 10,
      "error": 9,
      "type": "ring opening"
    },
    {
      "product": "CC=C=N[SiH](/C=N/O)OC",
      "barrier": 186,
      "reaction_energy": -135,
      "error": 3
    },
    {
      "product": "C/C=C\\N1/C(=N/O)[SiH]1OC",
      "barrier": 220,
      "reaction_energy": -53,
      "error": 3,
      "type": "[1,3] hydrogen shift"
    }
  ]
}